Calculated reaction energies (gas phase, no zero-point energy; reactants and products apart; closed-shell steps only; from a machine-learned potential)

reactant: CCC1(O)N=N1.Cc1ccoc1C
product: CC[C@@]1(O)N2[C@H]3C=C(C)[C@](C)(O3)N21
reaction energy: -14 ± 4 kJ/mol

reactant: CCC1(O)N=N1.Cc1ccoc1C
product: CCC1(O[C@@]2(C)C=CO[C@@H]2C)N=N1
reaction energy: +16 ± 4 kJ/mol

reactant: CCC1(O)N=N1.Cc1ccoc1C
product: CC[C@@]1(C)OC=C[C@@]1(C)N1N=C1O
reaction energy: +58 ± 4 kJ/mol

* * *

reactant: CP1CC1F.C[SiH](N)Cl
product: C[Si@@H](N)C[C@H](F)P(C)Cl
reaction energy: -47 ± 3 kJ/mol

reactant: CP1CC1F.C[SiH](N)Cl
product: CP1CC1.C[Si](N)(F)Cl
reaction energy: -252 ± 3 kJ/mol

* * *

reactant: O=CC(=S)N=O.SP1COC1
product: O=N/C(=C/O)SSP1COC1
reaction energy: -127 ± 9 kJ/mol

reactant: O=CC(=S)N=O.SP1COC1
product: O=N/C(=C/O)SC1OCP1S
reaction energy: -150 ± 9 kJ/mol

* * *

reactant: C=C/C=C\C=C/C(F)(F)F
product: FC(F)(F)C1C=CC=CC1
reaction energy: -89 ± 3 kJ/mol

reactant: C=C/C=C\C=C/C(F)(F)F
product: C/C=C\C=C=CC(F)(F)F
reaction energy: +53 ± 3 kJ/mol

reactant: C=C/C=C\C=C/C(F)(F)F
product: C=C=C/C=C\CC(F)(F)F
reaction energy: +45 ± 3 kJ/mol

reactant: C=C/C=C\C=C/C(F)(F)F
product: FC(F)(F)[C@@H]1C=C[C@H]2C[C@@H]12
reaction energy: -41 ± 3 kJ/mol

reactant: C=C/C=C\C=C/C(F)(F)F
product: C=CC(F)/C=C\C=C(F)F
reaction energy: +82 ± 3 kJ/mol

* * *

reactant: CBC1=C(CF)NC(C)CC1
product: C=C(BC)C(=N)CF.C=CC
reaction energy: +205 ± 3 kJ/mol

reactant: CBC1=C(CF)NC(C)CC1
product: C=CCC/C(BC)=C(\N)CF
reaction energy: +85 ± 3 kJ/mol

* * *

reactant: C=CC1(S)[SiH2]CC1=O
product: C/C=C(/S)[SiH2]C=C=O
reaction energy: -35 ± 2 kJ/mol

reactant: C=CC1(S)[SiH2]CC1=O
product: C=CC1([SiH2]C)SC1=O
reaction energy: -16 ± 2 kJ/mol

reactant: C=CC1(S)[SiH2]CC1=O
product: C=CC(=S)[SiH2]CC=O
reaction energy: -3 ± 2 kJ/mol

reactant: C=CC1(S)[SiH2]CC1=O
product: C=CC1[SiH2]CC(=O)S1
reaction energy: -100 ± 2 kJ/mol

* * *

reactant: C=C1CC(S)C1.CC(Br)C1C=C1
product: C[C@@H](Br)[C@@H]1C[C@@H]1CC1=C[C@H](S)C1
reaction energy: -207 ± 4 kJ/mol

* * *

reactant: C=C/C(=C\O)C1[BH2-][SH+]1
product: C/C=C(\C=O)C1[BH2-][SH+]1
reaction energy: -29 ± 2 kJ/mol

* * *

reactant: C/C=N/C1=CCCCC1
product: C=C.C=CC(=C)/N=C/C
reaction energy: +190 ± 3 kJ/mol

reactant: C/C=N/C1=CCCCC1
product: C=CCCC=C=NCC
reaction energy: +142 ± 3 kJ/mol

* * *

reactant: N/C=C1\NNCCC1N
product: N=CCC(N)C(=N)CN
reaction energy: -70 ± 3 kJ/mol

reactant: N/C=C1\NNCCC1N
product: NC[C@@]12NN1CC[C@H]2N
reaction energy: +13 ± 3 kJ/mol

* * *

reactant: CC1CN=C(C#CCF)N1
product: CC1CNC(=C=C=CF)N1
reaction energy: +71 ± 3 kJ/mol

reactant: CC1CN=C(C#CCF)N1
product: CC1C[N-]C(=C=C=CF)[NH2+]1
reaction energy: +228 ± 3 kJ/mol

reactant: CC1CN=C(C#CCF)N1
product: C=CC/N=C(\N)C#CCF
reaction energy: +70 ± 3 kJ/mol

reactant: CC1CN=C(C#CCF)N1
product: C=CCNC(=N)C#CCF
reaction energy: +62 ± 3 kJ/mol

reactant: CC1CN=C(C#CCF)N1
product: CC(=N)C/N=C/C#CCF
reaction energy: +75 ± 3 kJ/mol

* * *

reactant: B/C=C(/O/C(C)=C\C)C(=C)F
product: C/C=C(/C)OC1=C(F)CBC1
reaction energy: -75 ± 3 kJ/mol

reactant: B/C=C(/O/C(C)=C\C)C(=C)F
product: B=C/C(O/C(C)=C\C)=C(\C)F
reaction energy: +97 ± 3 kJ/mol

reactant: B/C=C(/O/C(C)=C\C)C(=C)F
product: C/C=C(/C)OC1=CBCC1F
reaction energy: -132 ± 3 kJ/mol

reactant: B/C=C(/O/C(C)=C\C)C(=C)F
product: BC=C=C(F)CC(C)C(C)=O
reaction energy: +2 ± 3 kJ/mol

reactant: B/C=C(/O/C(C)=C\C)C(=C)F
product: BC#CC(=C)F.CCC(C)=O
reaction energy: +61 ± 3 kJ/mol